Ring closure (ring of 5): 4 computed examples (gas phase, electronic energies; ±3 kJ/mol)

barrier, reaction energy in kJ/mol
- COC(=S)/C=C(/C)N=C1C=C1 → COC(=S)[C@H]1C(C)=NC2=C[C@@H]21: 154, 36
- C#CN(N)C(C)=C(C)C → CC1=[N+](N)[C-]=CC1(C)C: 171, -9
- CN[C@H](C)[C@@H](SC)C1=CC1 → CSC1[C-]2CC2[NH+](C)C1C: 156, 118
- C=C(C)NC(C)=C=C=C=O → CC1=[NH+]C(C)=C(C#C[O-])C1: 60, -64